Isomers by computed energy, kJ/mol (gas phase, electronic energies; best shapes found; ±3 kJ/mol)

O=CNC1N=C(Cl)C(=O)S1 < O=C1S[C@H]2N=CO[C@]1(Cl)N2 < O=C(S)C1(Cl)N=CN=CO1 < N=C(Cl)C(=O)S/C=N\C=O
0, 57, 85, 102

CC1=CC=NC1=O < [C-]#[N+]/C=C\C(C)=O < Cc1ccn[c-][o+]1
0, 95, 202

C/C=C/C(N)=N/CC < C/C=C\C(=N)NCC < CC=C=C(N)NCC < CC=C=C([NH-])[NH2+]CC < CC=C=C([NH3+])[N-]CC
0, 5, 109, 265, 281

CC/C(N)=C(Cl)/C(C)=N/C < CN/C(C)=C(\Cl)C1(N)CC1 < CN/C(C)=C(\Cl)C1([NH3+])[CH-]C1
0, 78, 363

C[C@@H](CN)[C@H](C)N=N < C[C@H]1CNNN[C@H]1C < C=CC(C)CNNN < C=CC(C)NNNC
0, 37, 114, 134

CCC(C#C[SiH2]C)CC#N < CC[C@H]1/C(=C\[SiH2]C)[C@@H]1C#N < CCC(CC#N)C1=C(C)[SiH2]1 < CCC(/C=C1/C[SiH2]1)CC#N < CCC1C=C=NC([SiH2]C)=C1 < C=C=NC(=C=CCC)[SiH2]C < CC[C@H](C#C[SiH2]C)[C@H]1C=N1
0, 55, 63, 95, 156, 163, 186